Calculated barriers (gas phase, no zero-point energy; relative to separate molecules; from a machine-learned potential)

Reactant: CC(=O)CC1=C([O-])OC(=O)C1O
Product: CC(=O)C/C(=C/C(=O)O)C(=O)[O-]
Barrier: 23.7 ± 0.5 kcal/mol

Reactant: CC(=O)CC1=C([O-])OC(=O)C1O
Product: C=C([O-])CC1=CC(=O)OC1=O.O
Barrier: 29.6 ± 0.5 kcal/mol

Reactant: CC(=O)CC1=C([O-])OC(=O)C1O
Product: C.O=C1CC2=C([O-])OC(=O)C2O1
Barrier: 76.4 ± 0.5 kcal/mol

Reactant: CC1C(=O)CN1CF
Product: C/C=N/CF.C=C=O
Barrier: 53.9 ± 2.1 kcal/mol

Reactant: CC1C(=O)CN1CF
Product: C=C(O)C(C)/N=C/F
Barrier: 58.3 ± 0.6 kcal/mol

Reactant: CC1C(=O)CN1CF
Product: C=NCC(=O)C(C)F
Barrier: 73.3 ± 0.6 kcal/mol

Reactant: CC1C(=O)CN1CF
Product: C=NC(C)C(=O)CF
Barrier: 75.2 ± 0.6 kcal/mol

Reactant: C#CC#C.N
Product: C#C/[C-]=C\[NH3+]
Barrier: 30.9 ± 0.4 kcal/mol

Reactant: C#CC#C.N
Product: C=C1C=C1N
Barrier: 92.8 ± 0.4 kcal/mol

Reactant: CCC(=O)CCC=O
Product: CCC1(O)CC=CO1
Barrier: 42.8 ± 0.4 kcal/mol

Reactant: CCC(=O)CCC=O
Product: CCC1=CCC(O)O1
Barrier: 46.6 ± 0.4 kcal/mol

Reactant: CCC(=O)CCC=O
Product: C/C=C1/CCC(O)O1
Barrier: 48.1 ± 0.3 kcal/mol

Reactant: CCC(=O)CCC=O
Product: CCC1CCC(=O)O1
Barrier: 61.2 ± 0.3 kcal/mol

Reactant: CCC(=O)CCC=O
Product: CC/C(O)=C\CC=O
Barrier: 71.2 ± 0.4 kcal/mol

Reactant: CCC(=O)CCC=O
Product: CCC(=O)C/C=C/O
Barrier: 73.2 ± 0.4 kcal/mol

Reactant: CCC(=O)CCC=O
Product: CC/C(O)=C/CC=O
Barrier: 73.4 ± 0.3 kcal/mol

Reactant: CCC(=O)CCC=O
Product: CCC(=O)C/C=C\O
Barrier: 74.3 ± 0.3 kcal/mol

Reactant: CCC(=O)CCC=O
Product: C/C=C(\O)CCC=O
Barrier: 74.6 ± 0.3 kcal/mol